[R]C=C=C with methanethiolate (addition): computed barriers for 17 substituents R (electronic energies, gas phase; relative to the pair in contact; lowest routes found; from a machine-learned potential)

R = isopropyl: C=C=CC(C)C.C[S-] → [CH2-]/C(=C/C(C)C)SC

| R | barrier (kcal/mol) | reaction energy (kcal/mol) |
|---|---|---|
| methylsulfinyl | 3.9 ± 0.6 | -16.6 ± 0.6 |
| 2-furyl | 4.2 ± 0.7 | -14.6 ± 0.7 |
| difluoromethyl | 4.5 ± 0.6 | -14.0 ± 0.6 |
| 4-pyridyl | 5.4 ± 0.8 | -21.3 ± 0.8 |
| ethynyl | 6.1 ± 0.5 | -17.6 ± 0.5 |
| propargyl | 7.3 ± 0.6 | -3.2 ± 0.6 |
| methoxycarbonyl | 7.4 ± 0.6 | -25.3 ± 0.7 |
| bromo | 7.5 ± 0.5 | -9.2 ± 0.4 |
| trifluoromethyl | 9.0 ± 0.7 | -13.7 ± 0.7 |
| allyl | 10.3 ± 0.6 | -0.7 ± 0.6 |
| benzyl | 10.7 ± 0.8 | -1.8 ± 0.8 |
| vinyl | 11.0 ± 0.5 | -11.7 ± 0.5 |
| H | 11.1 ± 0.4 | -0.7 ± 0.4 |
| isopropyl | 12.3 ± 0.6 | +1.2 ± 0.6 |
| methoxy | 12.9 ± 0.5 | +2.9 ± 0.5 |
| amino | 14.2 ± 0.4 | +8.3 ± 0.4 |
| acetamido | 14.2 ± 0.7 | +8.5 ± 0.6 |